Calculated reactions, lowest barriers found (gas phase, no zero-point energy; relative to the pair in contact; products in contact; closed-shell steps only; from a machine-learned potential)

CC#[O+].N#C/C=C\CCO
  CC1=[O+]C(CCO)C=C=N1   activation energy 39.7 ± 0.7 kcal/mol; ΔE 33.9 ± 0.7 kcal/mol
  CC(=[OH+])N=C=C=CCCO   activation energy 43.9 ± 0.7 kcal/mol; ΔE 22.3 ± 0.7 kcal/mol
CC#[O+].N#C/C=C\[SiH3]
  CC(=O)[N+]#C/C=C\[SiH3]   activation energy 0.8 ± 0.6 kcal/mol; ΔE 0.1 ± 0.6 kcal/mol
  C/C=[O+]/[SiH2]/C=C\C#N   activation energy 25.6 ± 0.6 kcal/mol; ΔE -29.5 ± 0.6 kcal/mol
  CC(=[OH+])N=C=C=C[SiH3]   activation energy 41.8 ± 0.6 kcal/mol; ΔE 20.8 ± 0.6 kcal/mol
CC#[O+].N#C/C=C\C#N
  CC1=[O+]C(C#N)C=C=N1   activation energy 57.5 ± 0.7 kcal/mol; ΔE 56.0 ± 0.6 kcal/mol
CC#[O+].N#C/C=C\CF
  CC(=O)[N+]#C/C=C\CF   activation energy 0.8 ± 0.6 kcal/mol; ΔE 0.0 ± 0.6 kcal/mol
  CC1=[O+]C(CF)C=C=N1   activation energy 43.4 ± 0.6 kcal/mol; ΔE 41.4 ± 0.7 kcal/mol
CC#[O+].N#C/C=C\C=O
  CC1=[O+]C(C=O)C=C=N1   activation energy 46.8 ± 0.6 kcal/mol; ΔE 42.8 ± 0.6 kcal/mol
  CC(=O)[NH+]=C=CC=C=O   activation energy 50.2 ± 0.6 kcal/mol; ΔE 4.8 ± 0.6 kcal/mol
  CC(=O)[N+]1=C=C[C@H]2O[C@H]21   activation energy 79.3 ± 0.6 kcal/mol; ΔE 74.4 ± 2.1 kcal/mol
CC#[O+].CC(=O)/C=C/C#N
  CC(=O)C=C=C=NC(C)=[OH+]   activation energy 50.6 ± 0.7 kcal/mol; ΔE 24.3 ± 0.7 kcal/mol
CC#[O+].N#C/C=C/C=O
  CC1=[O+]C(C=O)C=C=N1   activation energy 45.3 ± 0.6 kcal/mol; ΔE 44.1 ± 0.6 kcal/mol
CC#[O+].N#C/C=C\CC#N
  CC(=[OH+])N=C=C=CCC#N   activation energy 50.0 ± 0.7 kcal/mol; ΔE 26.0 ± 0.7 kcal/mol
CC#[O+].N#C/C=C\OC(F)(F)F
  CC(=O)N=C=C/C=[O+]/C(F)(F)F   activation energy 1.4 ± 0.8 kcal/mol; ΔE 1.1 ± 0.8 kcal/mol
  C/C(F)=[O+]/C(F)(F)O/C=C\C#N   activation energy 37.2 ± 0.8 kcal/mol; ΔE 18.9 ± 0.8 kcal/mol
  CC(=[OH+])N=C=C=COC(F)(F)F   activation energy 47.2 ± 0.8 kcal/mol; ΔE 24.3 ± 0.8 kcal/mol
  CC(=O)NC#C/C=[O+]/C(F)(F)F   activation energy 112.9 ± 0.8 kcal/mol; ΔE 20.8 ± 0.9 kcal/mol
C=CC#N.CC#[O+]
  CC1=[O+]CC=C=N1   activation energy 42.0 ± 0.5 kcal/mol; ΔE 40.4 ± 0.5 kcal/mol
  C=C=C=NC(C)=[OH+]   activation energy 46.8 ± 0.5 kcal/mol; ΔE 25.1 ± 0.5 kcal/mol
  C=C=[O+]C(C)C#N   activation energy 57.0 ± 0.5 kcal/mol; ΔE 45.1 ± 0.5 kcal/mol
  C=C=[O+]CCC#N   activation energy 61.7 ± 0.5 kcal/mol; ΔE 38.3 ± 0.5 kcal/mol
  C=CC#[N+]C.[C-]#[O+]   activation energy 65.8 ± 0.5 kcal/mol; ΔE -0.6 ± 0.5 kcal/mol
  CC=C=NCC#[O+]   activation energy 69.1 ± 2.1 kcal/mol; ΔE 34.3 ± 0.5 kcal/mol
  N#CCCCC#[O+]   activation energy 73.7 ± 0.5 kcal/mol; ΔE -4.0 ± 0.5 kcal/mol
  C=C1C=[O+]C(C)=N1   activation energy 80.0 ± 0.5 kcal/mol; ΔE -1.0 ± 0.5 kcal/mol
N#C/C=C/c1ccc(C(F)(F)F)cc1.[NH4+]
  F.N.N#C/C=C/c1ccc([C+](F)F)cc1   activation energy 24.2 ± 1.1 kcal/mol; ΔE 20.6 ± 1.1 kcal/mol
CC(C)/C=C\C#N.[N-]=[N+]=[N-]
  CC(C)/C=C/N=[N+]=[N-].[C-]#N   activation energy 72.1 ± 0.7 kcal/mol; ΔE 23.7 ± 0.7 kcal/mol